Easiest reactions found, calculated (gas phase, no zero-point energy; products apart; closed-shell steps only; from a machine-learned potential)

Reactions of C=CCCC(S)(C=C)[SiH2]N

| product | barrier (kcal/mol) | reaction energy (kcal/mol) | kind |
|---|---|---|---|
| C=CCC/C(=C/C)S[SiH2]N | 43.3 ± 0.7 | -20.8 ± 0.7 |  |
| C=C[C@]1([SiH2]N)CC[C@H](C)S1 | 48.5 ± 0.7 | -22.2 ± 0.7 |  |
| C[C@H]1CC=CC[C@@]1(S)[SiH2]N | 48.7 ± 0.7 | -23.3 ± 0.7 |  |
| C=CCC/C(S)=C\C.N=[SiH2] | 55.5 ± 0.7 | 49.3 ± 0.7 |  |
| C=C.C=CCCC(=S)[SiH2]N | 60.9 ± 2.1 | 23.9 ± 0.7 | loss of ethylene |

Reactions of C#COC(=C=O)C1=C(F)C1N

| product | barrier (kcal/mol) | reaction energy (kcal/mol) | kind |
|---|---|---|---|
| N[C@H]1C(=C=C=O)[C@]1(F)C=C=O | 26.8 ± 0.8 | -52.5 ± 0.8 | [3,3] sigmatropic shift |
| C#CO/C(C=O)=C1C(N)=C/1F | 43.4 ± 0.8 | -21.9 ± 0.8 | [1,5] hydrogen shift |

Reactions of C=NC(C)(C)OC=O

| product | barrier (kcal/mol) | reaction energy (kcal/mol) | kind |
|---|---|---|---|
| CC(C)=NCOC=O | 35.5 ± 0.6 | -1.7 ± 0.6 | [3,3] sigmatropic shift |
| C=NC(=C)C.O=CO | 37.5 ± 0.6 | 17.0 ± 0.6 | loss of formic acid |
| CN=C(C)C.O=C=O | 47.0 ± 0.6 | -18.3 ± 0.6 | loss of carbon dioxide |
| C=NC(C)(C)O.[C-]#[O+] | 69.0 ± 0.6 | 8.6 ± 0.6 | loss of carbon monoxide |
| C=C(C)OC=O.C=N | 73.7 ± 0.6 | 26.2 ± 0.6 |  |
| CC(C)(O)/N=C\C=O | 84.0 ± 0.6 | 12.2 ± 0.6 |  |

Reactions of CNB(C)C(C)(C)N

| product | barrier (kcal/mol) | reaction energy (kcal/mol) | kind |
|---|---|---|---|
| C=C(C)N.CBNC | 61.2 ± 0.6 | 21.8 ± 0.6 |  |
| C=C(C)B(C)NC.N | 69.5 ± 0.6 | 10.8 ± 0.6 | loss of ammonia |
| CBNC.CC(C)=N | 69.5 ± 0.6 | 17.9 ± 0.6 |  |